Computed barriers and reaction energies (electronic energies, gas phase; relative to the pair in contact; products in contact; ±0.8 kcal/mol)

C(=NCc1ccco1)=[NH:1].[O-]N=[O:2]>>C(=NCc1ccco1)=[N-:1].O=N[OH:2]
broken N1-H3; formed H3-O2
Ea = 1.5 kcal/mol   reaction energy -0.4 kcal/mol